Calculated reactions (gas phase, electronic energies; ±0.03 eV)

From C/N=C/N1CC(F)C=C1O

| product | barrier (eV) |
|---|---|
| CN/C=[N+]1/CC(F)C=C1[O-] | 0.26 |
| C/N=C/NCC(F)C=C=O | 2.45 |
| CN[C@@H]1N2CC(F)=C[C@]12O | 3.39 |